Lowest calculated barriers found (gas phase, no zero-point energy; products apart)

O=C=C1CCNCS1

| product | barrier (kJ/mol) | reaction energy (kJ/mol) |
|---|---|---|
| C=NCCC(S)=C=O | 193 ± 2 | 64 ± 2 |
| C=NCCC1SC1=O | 215 ± 2 | 49 ± 2 |
| C=NCCC(=S)C=O | 222 ± 2 | 55 ± 2 |
| O=C[C@]12C[C@H]1NCS2 | 271 ± 2 | 21 ± 2 |
| C=N.O=C1SC12CC2 | 325 ± 9 | 194 ± 2 |
| C=NCSC(C)=C=O | 443 ± 3 | 68 ± 2 |

---

C[C@H](O)[C@H](N)[C@@H](N)O

| product | barrier (kJ/mol) | reaction energy (kJ/mol) |
|---|---|---|
| C[C@H](O)[C@H](N)C=O.N | 199 ± 2 | 63 ± 2 |
| C[C@H](O)[C@H](N)C=N.O | 254 ± 2 | 71 ± 2 |
| C=C[C@H](N)[C@@H](N)O.O | 317 ± 2 | 80 ± 2 |
| CC(O)/C(N)=C\O.N | 347 ± 2 | 94 ± 2 |
| CC=O.NCC(N)O | 415 ± 2 | 81 ± 2 |

---

CCC(C)=C=CSC

| product | barrier (kJ/mol) | reaction energy (kJ/mol) |
|---|---|---|
| C#CC(C)CC.C=S | 193 ± 2 | 122 ± 2 |
| CS/C=C/C1(C)CC1 | 228 ± 9 | -18 ± 2 |
| CC/C(C)=C(/C)C=S | 295 ± 2 | -77 ± 2 |
| CSC1C=C(C)CC1 | 441 ± 2 | -123 ± 2 |

---

CC1=C(S)NCC(Cl)P1C

| product | barrier (kJ/mol) | reaction energy (kJ/mol) |
|---|---|---|
| CC1=C([S-])[NH2+]CC(Cl)P1C | 128 ± 3 | 70 ± 3 |
| C/P=C(\C)C(=N)S.C=CCl | 223 ± 3 | 164 ± 3 |
| CC1=C(S)NC=CP1C.Cl | 259 ± 3 | 46 ± 3 |
| C.CC1=PC(Cl)CNC1=S | 291 ± 3 | 35 ± 3 |
| C.CC1=PC(Cl)CN=C1S | 296 ± 3 | 79 ± 3 |

---

C/C=C(\N)C(Br)COC

| product | barrier (kJ/mol) | reaction energy (kJ/mol) |
|---|---|---|
| Br.C=C/C(N)=C\COC | 204 ± 3 | 92 ± 3 |
| CCC(=N)C(Br)COC | 307 ± 3 | -3 ± 3 |
| CC=C=N.COCCBr | 486 ± 3 | 134 ± 3 |

---

CC/C(O)=C(\C)CN

| product | barrier (kJ/mol) | reaction energy (kJ/mol) |
|---|---|---|
| C=C(C)C(=O)CC.N | 123 ± 2 | 18 ± 2 |
| CCC(=O)C(C)CN | 272 ± 2 | -35 ± 2 |
| CC=C=C(C)CN.O | 372 ± 2 | 130 ± 2 |
| CC[C@H](O)[C@@]1(C)CN1 | 373 ± 2 | 65 ± 2 |